Calculated reactions, lowest barriers found (gas phase, electronic energies; closed-shell steps only)

CC(=O)CC1CN1Cc1ccccc1
- CC(=O)C/C(C)=N\Cc1ccccc1: barrier 67 ± 2 kcal/mol, energy change -15 ± 1 kcal/mol
- CC(=O)C[C-]1C[NH+]1Cc1ccccc1: barrier 71 ± 1 kcal/mol, energy change 47 ± 1 kcal/mol  ([1,2] hydrogen shift)
- CC(=O)CC/C=N/Cc1ccccc1: barrier 76 ± 2 kcal/mol, energy change -15 ± 1 kcal/mol
- CC(=O)C[C@@]12CN1CC1=CCC=C[C@@H]12: barrier 96 ± 1 kcal/mol, energy change 17 ± 1 kcal/mol